Loss of ethylene, calculated barrier (gas phase, no zero-point energy; closed-shell steps only; machine-learned potential, ±0.7 kcal/mol)

barrier in kcal/mol
CCO/C=N/C(C)O → C=C.CC(O)NC=O: 50
CCC/N=C(/F)C/C=N\C=N → C=C.C=NC(F)C/C=N\C=N: 63
CCC=[N+]=[N-] → C#[N+][NH-].C=C: 63
C=C(CC=O)C(C)(F)CC → C/C(F)=C(/C)CC=O.C=C: 60
C=CCC(=O)N(C)CC → C=C.C=CC/C(O)=N/C: 69
C=CCC(=O)N(C)CC → C=C.C=CC/C(O)=N\C: 62